O=C(F)CCO with 13 partners: lowest computed barriers found (electronic energies, gas phase; reactants and products apart; ±0.6 kcal/mol)

| partner | products | barrier (kcal/mol) | reaction energy (kcal/mol) |
|---|---|---|---|
| methylenetrimethylphosphorane | CP(C)(C)(F)CC(=O)CCO | 2.2 | -32.0 |
| dimethylamine | CN(C)C(=O)CCO.F | 16.6 | -12.8 |
| hydroxyborane | OBOC(F)CCO | 18.8 | -40.6 |
| vinyl alcohol | O=CCC(O)(F)CCO | 23.5 | -15.3 |
| hydrogen bromide | F.O=C(Br)CCO | 27.5 | 2.4 |
| phenol | O=C1C=CC=C[C@@H]1[C@@](O)(F)CCO | 29.0 | 10.4 |
| hydroxylamine | F.NOC(=O)CCO | 30.5 | -6.3 |
| hydrogen chloride | OCCC(O)(F)Cl | 36.4 | 1.0 |
| furan | OCC[C@@]1(F)O[C@H]2C=C[C@@H]1O2 | 36.9 | 17.2 |
| water | OCCC(O)(O)F | 40.1 | -6.3 |
| silane | F[SiH3].O=CCCO | 40.1 | -29.8 |
| methanethiol | CSC(O)(F)CCO | 42.6 | -0.9 |
| boron trifluoride | F[B-](F)(F)[OH+]C1(F)CCO1 | 43.2 | 11.5 |